Easiest computed reactions found for N#C/C=C\c1ccco1, by partner (gas phase, no zero-point energy; relative to separate molecules; closed-shell steps only; ±0.8 kcal/mol)

| partner | products | barrier (kcal/mol) | reaction energy (kcal/mol) |
|---|---|---|---|
| ozone | N#C/C=C\C1=C[C@H]2OOO[C@H]2O1 | 5 | -44 |
| 1-methoxybutadiene | CO[C@H]1C=CC[C@H](C#N)[C@@H]1c1ccco1 | 24 | -36 |
| formic acid | N=C(/C=C\c1ccco1)OC=O | 27 | 4 |
| hydrogen bromide | N#CCC(Br)c1ccco1 | 29 | -14 |
| 1,3-butadiene | N#C/C=C\[C@]12CC=CC[C@H]1C=CO2 | 29 | -19 |
| acetic acid | CC(=O)OC(CC#N)c1ccco1 | 37 | -10 |
| hydrazine | N#CCC(NN)c1ccco1 | 41 | -16 |
| vinyl alcohol | O[C@H]1CN=C=C[C@@H]1c1ccco1 | 49 | 24 |
| methanol | COC(C#N)Cc1ccco1 | 61 | -10 |